Computed reactions, easiest found (gas phase, electronic energies; reactants and products apart; machine-learned potential)

{
  "reactant": "C#[N+][O-].COC(=O)/C=C/N(C)C",
  "reactions_kj_mol": [
    {
      "product": "COC(=O)[C@@H]1C=NO[C@H]1N(C)C",
      "barrier": 40,
      "reaction_energy": -163,
      "error": 4,
      "type": "[3+2] cycloaddition"
    },
    {
      "product": "CO/C(=C/C=[N+](C)C)O/C=N\\[O-]",
      "barrier": 101,
      "reaction_energy": 97,
      "error": 4,
      "type": "addition"
    },
    {
      "product": "COC1=CC(N(C)C)[N+]([O-])=CO1",
      "barrier": 153,
      "reaction_energy": 11,
      "error": 4,
      "type": "[4+2] cycloaddition"
    },
    {
      "product": "C#N.COC(=O)[C@@H]1O[C@H]1N(C)C",
      "barrier": 200,
      "reaction_energy": -118,
      "error": 9
    }
  ]
}

{
  "reactant": "CCC1=CC(N)(O)N(OC)C1",
  "reactions_kj_mol": [
    {
      "product": "CCC1=CC(=N)N(OC)C1.O",
      "barrier": 161,
      "reaction_energy": 30,
      "error": 3,
      "type": "loss of water"
    },
    {
      "product": "C=C(CC)CN(OC)C(N)=O",
      "barrier": 274,
      "reaction_energy": -42,
      "error": 3
    },
    {
      "product": "C=C(CC)CN(OC)C(=N)O",
      "barrier": 359,
      "reaction_energy": 20,
      "error": 3
    },
    {
      "product": "CCC(=C=C(N)O)CNOC",
      "barrier": 436,
      "reaction_energy": 146,
      "error": 3
    }
  ]
}

{
  "reactant": "C=C=C(/C=C(/C)O)[SiH2]C",
  "reactions_kj_mol": [
    {
      "product": "C=C/C(=C\\C(C)=O)[SiH2]C",
      "barrier": 98,
      "reaction_energy": -61,
      "error": 3,
      "type": "[1,5] hydrogen shift"
    },
    {
      "product": "C[SiH2]c1cc(C)oc1C",
      "barrier": 187,
      "reaction_energy": -154,
      "error": 3
    }
  ]
}

{
  "reactant": "CC1NNC(=C(F)F)O1",
  "reactions_kj_mol": [
    {
      "product": "C=CNNC(=O)C(F)F",
      "barrier": 163,
      "reaction_energy": -80,
      "error": 3
    },
    {
      "product": "C/C=N/NC(O)=C(F)F",
      "barrier": 179,
      "reaction_energy": 11,
      "error": 3
    }
  ]
}